Easiest reactions found, calculated (electronic energies, gas phase; products apart; from a machine-learned potential)

reaction, barrier, reaction energy (kcal/mol)
C[SiH2]SC(=C=O)ON -> C[SiH2]N.O=C=S.[C-]#[O+] | 24.1 ± 2.1 | -76.1 ± 0.6
C[SiH2]SC(=C=O)ON -> C[SiH2]C(=O)C(=S)ON | 36.2 ± 0.6 | -1.8 ± 0.6
C[SiH2]SC(=C=O)ON -> C[SiH]1NOC(=C=O)S1.[H][H] | 49.6 ± 0.6 | 5.6 ± 0.6